Lowest calculated barriers found (gas phase, no zero-point energy; relative to separate molecules; products apart, ions in contact; closed-shell steps only)

From CC/C=C(\NN)C(N)N
- CCC[C@@]1(NN)N[C@@H]1N: activation energy 236 ± 3 kJ/mol; energy change +36 ± 3 kJ/mol
- CCC/C(=N/N)C(N)N: activation energy 247 ± 3 kJ/mol; energy change -44 ± 3 kJ/mol  ([1,3] hydrogen shift)
- C.C=C/C(=N/N)C(N)N: activation energy 276 ± 3 kJ/mol; energy change +38 ± 3 kJ/mol  (loss of methane)
- CC/C=C(\[NH2+]N)[C-](N)N: activation energy 306 ± 3 kJ/mol; energy change +232 ± 3 kJ/mol  ([1,3] hydrogen shift)
- C/C=C/C(=C/N)NN.N: activation energy 311 ± 3 kJ/mol; energy change +38 ± 3 kJ/mol  (loss of ammonia)

From OCC(F)(Br)N=S
- OCC(F)=[N+]=S.[Br-]: activation energy 111 ± 9 kJ/mol; energy change +91 ± 9 kJ/mol  (dissociation)
- C=O.F/C(Br)=N/S: activation energy 129 ± 9 kJ/mol; energy change +4 ± 9 kJ/mol  (loss of formaldehyde)
- OC/C(F)=N\SBr: activation energy 139 ± 10 kJ/mol; energy change -98 ± 9 kJ/mol  ([1,3] shift of a group)
- C=O.F/C(Br)=N\S: activation energy 141 ± 9 kJ/mol; energy change +10 ± 9 kJ/mol  (loss of formaldehyde)
- O[C@@H]1N(S)[C@]1(F)Br: activation energy 166 ± 9 kJ/mol; energy change +8 ± 9 kJ/mol
- FC1(Br)COSN1: activation energy 187 ± 9 kJ/mol; energy change -64 ± 9 kJ/mol
- OCC1(F)SN1Br: activation energy 188 ± 9 kJ/mol; energy change +37 ± 9 kJ/mol
- OC/C(Br)=N/SF: activation energy 223 ± 9 kJ/mol; energy change -61 ± 9 kJ/mol  ([1,3] shift of a group)

From C[C@@H]1N[C@H](F)[C@@H](Br)O1
- C[C@@H]1N=C[C@@H](Br)O1.F: activation energy 188 ± 2 kJ/mol; energy change +36 ± 2 kJ/mol  (loss of hydrogen fluoride)

From CC=C=C(O)C(C)Cl
- CC#C/C(O)=C\C.Cl: activation energy 199 ± 2 kJ/mol; energy change +55 ± 2 kJ/mol  (loss of hydrogen chloride)
- C/C=C\C(=O)C(C)Cl: activation energy 219 ± 2 kJ/mol; energy change -99 ± 2 kJ/mol  ([1,3] hydrogen shift)
- C=CC(O)=C=CC.Cl: activation energy 222 ± 2 kJ/mol; energy change +72 ± 2 kJ/mol  (loss of hydrogen chloride)
- CC=C=C(O)CCCl: activation energy 299 ± 3 kJ/mol; energy change +2 ± 2 kJ/mol
- C=CC#CC(C)Cl.O: activation energy 308 ± 3 kJ/mol; energy change +63 ± 2 kJ/mol  (loss of water)
- CC=C=C=O.CCCl: activation energy 403 ± 2 kJ/mol; energy change +71 ± 2 kJ/mol

From C[Si](C)(C)c1cc[nH]n1
- C[Si](C)(C)c1ccn[nH]1: activation energy 207 ± 3 kJ/mol; energy change -6 ± 3 kJ/mol  ([1,5] hydrogen shift)
- C[Si](C)(C)C1=CCN=N1: activation energy 231 ± 3 kJ/mol; energy change +109 ± 3 kJ/mol  ([1,5] hydrogen shift)
- C[Si](C)(C)N=C=CC=N: activation energy 261 ± 3 kJ/mol; energy change +28 ± 3 kJ/mol
- C[Si](C)(C)C1=N[NH2+][C-]=C1: activation energy 372 ± 3 kJ/mol; energy change +293 ± 3 kJ/mol  ([1,2] hydrogen shift)

From C[SiH2]C#CF.O/C=C(\S)CO
- C[SiH2]/C=C(\F)C(O)C(=S)CO: activation energy 80 ± 3 kJ/mol; energy change -193 ± 3 kJ/mol  (addition)
- C[SiH2]/C(=C\F)C(O)C(=S)CO: activation energy 81 ± 3 kJ/mol; energy change -177 ± 3 kJ/mol  (addition)
- C[SiH2]/C(=C\F)C(S)(C=O)CO: activation energy 143 ± 3 kJ/mol; energy change -205 ± 3 kJ/mol  (addition)